Calculated relative energies of isomers, kcal/mol (gas phase, no zero-point energy; best shapes found; ±0.6 kcal/mol)

isomer,energy
CN/C=N/C(C)=N,0.0
CC(=N)N(C)C=N,0.3
C=C(N)N(C)C=N,9.7
C=C([NH-])N(C)C=[NH2+],42.9

isomer,energy
CCC1(C)C[SiH2]NC1(C)C,0.0
C=C(C)C(C)(CC)C[SiH2]N,11.7
C/C=C(\C)C(C)(C)N[SiH2]C,12.2

isomer,energy
CC[C@@H]1CN=N[C@]1(F)C=C=O,0.0
CCC/C=[NH+]/N=C(/F)C#C[O-],24.6
CCCCN1N=C(F)C1=C=O,35.5
CCCC/N=N\C(F)=C=C=O,37.9

isomer,energy
C[C@]1([C@@H](O)Br)CCC[C@@]1(S)Cl,0.0
CCC[C@@](C)(C(=S)Cl)[C@@H](O)Br,13.2
CCC[C@]1(C)[C@H](Br)O[C@]1(S)Cl,22.1

isomer,energy
C=C(Cl)[C@@H]1OC[C@H]1C,0.0
C=CCO/C=C(/C)Cl,1.7
C=C(Cl)C1[OH+]C[C-]1C,90.3

isomer,energy
C=CC1=C(C)NCCC1,0.0
C/C=C1/CCCN=C1C,0.7
C=C1NCCC/C1=C/C,4.9
CC1CC2=C1CCCN2,13.3